[1,4] hydrogen shift, calculated (electronic energies, gas phase; closed-shell steps only; machine-learned potential)

reaction energy in kJ/mol
CN=C=C=NCC=O>>C/N=C/C#[N+]/C=C\[O-]  -36 ± 2
CO/C([O-])=C\C(=O)CS>>COC(=O)/C=C(\O)C[S-]  -3 ± 3
C=C(P)C(N)(N=S)C(N)N>>C=C([PH-])C(N)([NH+]=S)C(N)N  +13 ± 9
C/C(C#CCl)=N/CSN>>CC(=C\[C]Cl)/N=C/SN  +92 ± 3
CO/C(C)=C(/N)SN>>COC(C)C(N)=S=N  +55 ± 2
O=C=C1CCC(=S)C1=O>>O=C=C1CC=C([S-])C1=[OH+]  +39 ± 3
CCC(=C=N)N=C1OCCO1>>C/C=C(\C#[NH+])[N-]C1OCCO1  +209 ± 3
C=NC(=C=CN)N(C)C>>C=N[C-](/C=C/N)[N+](=C)C  +15 ± 3
C/N=N/C(S)=C=O>>CN/N=C(\[S-])C#[O+]  -14 ± 2
NNC(=S)C(=O)F>>[NH2+]=N/C([S-])=C(\O)F  +120 ± 2
CC(C)(Cl)PN(N)C#CN=N>>CC(C)(Cl)/P=[N+](N)\[C-]=C\N=N  +65 ± 3
C[C@@H]1[C@H]2C=CN(N)[C@@H]12>>C[C@@H]1[C@H]2CC=[N+]([NH-])[C@@H]12  +47 ± 2